Easiest reactions found, calculated (gas phase, no zero-point energy; relative to separate molecules; products apart, ions in contact)

Reactant: C/[O+]=C/C1CC1
Product: C[O+]1C=CCC1
Barrier: 1.61 ± 0.01 eV
Reaction energy: 0.20 ± 0.01 eV

Reactant: C/[O+]=C/C1CC1
Product: C/C=C\C=[O+]\C
Barrier: 1.93 ± 0.01 eV
Reaction energy: -0.21 ± 0.01 eV

Reactant: C/[O+]=C/C1CC1
Product: C[O+]=C1CCC1
Barrier: 1.99 ± 0.01 eV
Reaction energy: -0.05 ± 0.01 eV

Reactant: C/[O+]=C/C1CC1
Product: C=C([CH2+])COC
Barrier: 2.26 ± 0.01 eV
Reaction energy: 1.37 ± 0.01 eV

Reactant: C/[O+]=C/C1CC1
Product: COC1C[CH+]C1
Barrier: 2.33 ± 0.01 eV
Reaction energy: 2.01 ± 0.01 eV

Reactant: C/[O+]=C/C1CC1
Product: C=[O+]CC1CC1
Barrier: 2.62 ± 0.01 eV
Reaction energy: 0.81 ± 0.01 eV

Reactant: C/[O+]=C/C1CC1
Product: C=O.[CH2+]C1CC1
Barrier: 2.64 ± 0.01 eV
Reaction energy: 1.28 ± 0.01 eV

Reactant: C/[O+]=C/C1CC1
Product: C=C[CH+]COC
Barrier: 2.95 ± 0.01 eV
Reaction energy: 1.00 ± 0.01 eV

Reactant: C/[O+]=C/C1CC1
Product: [CH2+]/C=C\COC
Barrier: 2.95 ± 0.01 eV
Reaction energy: 1.05 ± 0.01 eV

Reactant: C/[O+]=C/C1CC1
Product: C.[O+]#CC1CC1
Barrier: 3.31 ± 0.01 eV
Reaction energy: 0.23 ± 0.01 eV

Reactant: C#COC=C=C(F)C(=C)Cl
Product: C#CC(F)(C=C=O)C(=C)Cl
Barrier: 0.92 ± 0.03 eV
Reaction energy: -1.68 ± 0.03 eV

Reactant: C#COC=C=C(F)C(=C)Cl
Product: C=C(Cl)/C(F)=C1/C=[C-][O+]=C1
Barrier: 0.96 ± 0.03 eV
Reaction energy: -0.21 ± 0.09 eV

Reactant: C=C(P)C1=CC1.CC1(Cl)CNO1
Product: C=C(P)[C-]1CC1[NH+]1CC(C)(Cl)O1
Barrier: 1.25 ± 0.04 eV
Reaction energy: 0.96 ± 0.04 eV

Reactant: C=C(P)C1=CC1.CC1(Cl)CNO1
Product: C/C(P)=C1/C[C@@H]1[C@@H]1NO[C@]1(C)Cl
Barrier: 2.44 ± 0.04 eV
Reaction energy: -1.77 ± 0.04 eV

Reactant: CC/N=C(\N)C(C)(N)F
Product: CCNC(=N)C(C)=N.F
Barrier: 1.68 ± 0.03 eV
Reaction energy: 0.52 ± 0.03 eV

Reactant: CC/N=C(\N)C(C)(N)F
Product: CC/N=C(\N)C(C)=N.F
Barrier: 2.10 ± 0.03 eV
Reaction energy: 0.45 ± 0.03 eV

Reactant: CC/N=C(\N)C(C)(N)F
Product: C/C=N/C(=N)C(C)(N)F.[H][H]
Barrier: 2.70 ± 0.03 eV
Reaction energy: 1.51 ± 0.03 eV

Reactant: CC/N=C(\N)C(C)(N)F
Product: C.C=NC(=N)C(C)(N)F
Barrier: 2.97 ± 0.03 eV
Reaction energy: 1.10 ± 0.03 eV